Computed reactions, easiest found (gas phase, no zero-point energy; products apart; ±0.7 kcal/mol)

C=C=C(COC=O)SCO

| product | reaction energy (kcal/mol) | barrier (kcal/mol) | kind |
|---|---|---|---|
| C=CC(=S)COC=O.C=O | 7.3 | 36.7 | loss of formaldehyde |
| CC#CCOC=O.OC=S | 10.2 | 41.0 |  |
| C=C(OC=O)C(=C)SCO | -13.6 | 46.6 | [3,3] sigmatropic shift |
| C=CC(=C)SCO.O=C=O | -30.4 | 57.0 | loss of carbon dioxide |
| C=C=C(S)COC=O.C=O | 22.1 | 57.2 | loss of formaldehyde |
| C=C1OCSC1COC=O | -22.3 | 68.5 |  |